Calculated reactions, lowest barriers found (gas phase, no zero-point energy; products apart, ions in contact; closed-shell steps only)

reaction, barrier, reaction energy (kJ/mol)
C=C(C)C1=[O+]C=CC1CO>>CC(C)=C1OC=CC1C=[OH+]  299 ± 9  38 ± 2
C=C(C)C1=[O+]C=CC1CO>>C=C(C)C1=[O+]CCC=CO1  443 ± 2  -11 ± 2
CO/C(N)=C\C1CN1>>COC(=N)/C=C/CN  205 ± 2  -108 ± 2
CO/C(N)=C\C1CN1>>COC(N)/C=C\C=N  214 ± 9  -58 ± 2
CO/C(N)=C\C1CN1>>C[C@H](C(N)=O)[C@@H]1CN1  224 ± 9  -168 ± 2
CO/C(N)=C\C1CN1>>COC(=N)CC1CN1  245 ± 2  -60 ± 2
CO/C(N)=C\C1CN1>>CO.N=C=CC1CN1  248 ± 2  105 ± 2
CO/C(N)=C\C1CN1>>C/N=C/C=C(/N)OC  278 ± 2  -72 ± 2
CO/C(N)=C\C1CN1>>CN/C=C/C(=N)OC  342 ± 2  -116 ± 2
CCCOCN(O)CCC>>CCCO.[CH]N(O)CCC  262 ± 3  191 ± 3
CCCOCN(O)CCC>>CCC/N=C/OCCC.O  274 ± 3  -143 ± 3
CCCOCN(O)CCC>>CC/C=N/COCCC.O  324 ± 3  -102 ± 3
CCCOCN(O)CCC>>C=NO.CCCOCCC  359 ± 3  50 ± 3
CCCOCN(O)CCC>>C=C.CCCN(O)COC  389 ± 3  123 ± 3
CC1(C)N(O)C1(C)CN>>CC(C)=[N+]=C(C)CN.[OH-]  189 ± 3  109 ± 3